Isomers by computed energy, kJ/mol (gas phase, electronic energies; best shapes found; ±2 kJ/mol)

isomer,energy
C=CNC(=N)C(=O)F,0
C=C/N=C(/N)C(=O)F,15
NC1(C(=O)F)CC=N1,63
NC1=C(F)OCC=N1,98
[NH2+]=C1N=CCC1([O-])F,101
NC(=C=O)/N=C\CF,157

isomer,energy
C=C1CCOC(=C)C1=O,0
C=CC(=C)C(=O)C(C)=O,5
C=CC(=C)C(=O)C(=C)O,23

isomer,energy
NC1=C(Cl)SC(=S)C1=S,0
N#C[C@@]1(Cl)S[C@@]1(S)C=S,119
N=C1C(=S)[C@@]2(S)S[C@@]12Cl,165
N=C=C(Cl)SC1SC1=S,197
N=C(SC#CS)C(=S)Cl,202
N=C=C(Cl)SC(S)=C=S,209
[S-]C1=C(S)SC(Cl)=C=[NH+]1,213

isomer,energy
CNC1=NNCO1,0
C/N=C1/NNCO1,18
CN=C=NNCO,92